Isomers, calculated energies in kcal/mol (gas phase, no zero-point energy; best shapes found; ±0.6 kcal/mol)

CCN/C=N/NC=S  0.0
CCN/C=N/N=C/S  3.6
CC/N=C\N=N\CS  21.3
CCN/C=N/N1CS1  26.1
C=S=N/N=C/NCC  34.7

N[C@]12C=C(Br)[C@H](C[C@@H]1Br)O2  0.0
CC(Br)/C(N)=C/C(Br)=C=O  9.1
C[C@H](Br)[C@]1(N)C=C(Br)[C]O1  43.8

CS[C@H]1CC=C(C)[C@@H]1C  0.0
CS[C@H]1CC[C@]2(C)C[C@H]12  7.3
CS[C@H]1C[C@H]2[C@H](C)[C@]21C  29.3

C[C@@H]1O[C@H](O)[C@@](C)(N)O1  0.0
C=CO[C@H](O)[C@@](C)(N)O  13.4
C=CO[C@H](O)[C@@]([CH2-])([NH3+])O  87.3

CCCC(=O)C=C=C=NC  0.0
CN=C=C=CC1(O)CCC1  16.6
C=N[C]/C=C/C1(O)CCC1  24.3
CN[C]C1=C[C@]2(O)CC[C@H]12  35.6

Cc1nc(CS)c(S)o1  0.0
CC1N=C(CS)C(=S)O1  2.3
CC(O)/N=C1/CSC1=S  21.4
C[C@H]1N=C2CS[C@]2(S)O1  29.7